[3,3] sigmatropic shift: 12 computed examples (electronic energies, gas phase; closed-shell steps only)

(barrier, reaction energy; kJ/mol)
N#COC(=O)N=C=CO>>O=C=NC(=CO)N=C=O  39 ± 3  -215 ± 3
C=CON/C(=C/C)NC>>CNC(=N)C(C)CC=O  62 ± 3  -264 ± 3
C=C=NC(=C)C#CN1CO1>>C=C=C=C(CC#N)N1CO1  86 ± 3  -114 ± 3
FC1=C(F)OC2C=C2CO1>>C=C1[C@H]2[C@@H]1O[C@@]2(F)C(=O)F  94 ± 3  -114 ± 3
C=NC(C)C=C=C=N>>C#CC(=N)C/N=C/C  108 ± 2  -41 ± 2
C=C(O)SC/C(O)=C/C>>C=C(O)C(C)CC(O)=S  110 ± 3  -58 ± 3
CC=C=C(C)OC(=N)C[SiH3]>>CC#CC(C)NC(=O)C[SiH3]  133 ± 3  -84 ± 3
CCNC(=S)C(C)N=C=N>>C/C=C(/NCC)SNC#N  200 ± 3  106 ± 3
[BH3-]/[O+]=C(\C)OC(=O)CCC=C>>[BH3-]/[O+]=C(\C)OC(=C)OCC=C  218 ± 3  109 ± 3
CC1=CC(C)CC(=O)OC1=O>>CC(=C=O)[C@H]1OC(=O)C[C@H]1C  219 ± 2  53 ± 2
C=C(C)N(CC=O)SC>>C=COC/C(C)=N/SC  220 ± 3  16 ± 3
O=C1C=CCOC1=O>>C=CC1OC(=O)C1=O  279 ± 1  68 ± 1